[R]C=CP: calculated barriers for 32 substituents R (electronic energies, gas phase; lowest routes found; machine-learned potential)

R = methoxycarbonyl: COC(=O)/C=C/P → COC(=O)C1CP1

barrier, reaction energy (kJ/mol)
- 2-furyl  187 ± 9  -4 ± 2
- 4-(trifluoromethyl)phenyl  191 ± 9  -9 ± 4
- 4-chlorophenyl  192 ± 9  -4 ± 3
- 4-fluorophenyl  193 ± 9  -5 ± 3
- methoxycarbonyl  195 ± 9  -20 ± 2
- carbamoyl  195 ± 9  -24 ± 2
- dihydroxyboryl  199 ± 9  -27 ± 2
- trimethylsilyl  206 ± 9  -27 ± 2
- mercapto  206 ± 1  -7 ± 1
- amino  207 ± 1  +15 ± 1
- cyclopropyl  208 ± 9  -12 ± 2
- dimethylphosphino  208 ± 9  -27 ± 2
- methylsulfonyl  208 ± 9  -29 ± 2
- bromo  209 ± 8  -11 ± 1
- methyl  212 ± 8  -15 ± 1
- hydroxymethyl  214 ± 8  -20 ± 1
- tert-butyl  215 ± 9  -17 ± 2
- H  215 ± 8  -18 ± 1
- fluoromethyl  215 ± 8  -21 ± 1
- 2-oxopropyl  216 ± 9  -16 ± 2
- aminomethyl  216 ± 8  -21 ± 1
- isopropyl  217 ± 9  -20 ± 2
- acetoxy  217 ± 9  +1 ± 2
- phenoxy  217 ± 3  +1 ± 3
- cyanomethyl  218 ± 9  -16 ± 2
- cyclobutyl  219 ± 9  -18 ± 2
- propargyl  219 ± 9  -16 ± 2
- hydroxy  219 ± 1  +14 ± 1
- 2-hydroxyethyl  220 ± 9  -13 ± 2
- trifluoromethoxy  221 ± 9  -1 ± 2
- methoxy  221 ± 8  +4 ± 2
- fluoro  221 ± 8  0 ± 1